Calculated reactions, lowest barriers found (electronic energies, gas phase; products apart; closed-shell steps only)

product, reaction energy, barrier (eV)

CC(C#N)C(C)(C)C
C=C(C)C.CC=C=N	2.21 ± 0.02	3.16 ± 0.03
CC(C)(C)C1(C)C=N1	1.87 ± 0.02	3.79 ± 0.09
CC1[C]NCC1(C)C	1.76 ± 0.02	4.12 ± 0.03
CC(C)(C)C1CC1=N	1.71 ± 0.02	4.93 ± 0.03